Lowest calculated barriers found (electronic energies, gas phase; reactants and products apart; closed-shell steps only; from a machine-learned potential)

# C=C(C)S
- CC(C)=S: barrier 55 ± 1 kcal/mol   ΔE -4 ± 1 kcal/mol
- CC1CS1: barrier 58 ± 2 kcal/mol   ΔE -2 ± 1 kcal/mol
- C#CC.S: barrier 83 ± 1 kcal/mol   ΔE 34 ± 1 kcal/mol  (loss of hydrogen sulfide)
- C=C=C.S: barrier 84 ± 1 kcal/mol   ΔE 35 ± 1 kcal/mol  (loss of hydrogen sulfide)
- C=C1CS1.[H][H]: barrier 84 ± 2 kcal/mol   ΔE 43 ± 1 kcal/mol  (loss of hydrogen)
- C.C=C=S: barrier 102 ± 1 kcal/mol   ΔE 22 ± 1 kcal/mol  (loss of methane)
# C#C/C=C/C=C.CS
- C=C=CC(C=C)SC: barrier 37 ± 2 kcal/mol   ΔE -18 ± 1 kcal/mol  (addition)
# COC/C=C/C=C\[SiH3]
- COC[C@@H]1C=C[C@@H]1[SiH3]: barrier 43 ± 1 kcal/mol   ΔE 11 ± 1 kcal/mol  (ring closure (ring of 4))
- C=CC/C=C\[SiH3].C=O: barrier 51 ± 1 kcal/mol   ΔE 14 ± 1 kcal/mol  (loss of formaldehyde)
- COCC/C=C\C=[SiH2]: barrier 60 ± 1 kcal/mol   ΔE 17 ± 1 kcal/mol  ([1,5] hydrogen shift)
- CO/C=C/C=C/C[SiH3]: barrier 85 ± 1 kcal/mol   ΔE -6 ± 1 kcal/mol  ([1,5] hydrogen shift)
# C/C(=C\S)C(F)(F)F
- CC1(C(F)(F)F)CS1: barrier 55 ± 2 kcal/mol   ΔE -2 ± 1 kcal/mol
- C=C(C=S)C(F)(F)F.[H][H]: barrier 59 ± 1 kcal/mol   ΔE 38 ± 1 kcal/mol  (loss of hydrogen)
- CC(C=S)C(F)(F)F: barrier 64 ± 1 kcal/mol   ΔE 1 ± 1 kcal/mol  ([1,3] hydrogen shift)
- CC(C=S)=C(F)F.F: barrier 77 ± 1 kcal/mol   ΔE 24 ± 1 kcal/mol  (loss of hydrogen fluoride)
- C[C@@]1(F)[C@@H](S)C1(F)F: barrier 81 ± 1 kcal/mol   ΔE 31 ± 1 kcal/mol